Computed barriers for different R in [R]CC(N)(O)CCO (loss of water) (gas phase, no zero-point energy; products apart; closed-shell steps only; lowest routes found; ±3 kJ/mol)

R = chloromethyl: NC(O)(CCO)CCCl → N=C(CCO)CCCl.O

barrier relative to R = H, reaction energy (kJ/mol)
- H  0  37
- methylthio  5  49
- trifluoromethoxy  6  51
- chloromethyl  8  53
- phenyl  11  61
(R = H: 224 kJ/mol)